Calculated reactions, lowest barriers found (electronic energies, gas phase; reactants and products apart)

**C=CCC(=O)Cl.CNC**
1. C=CCC(=O)N(C)C.Cl; activation energy 0.02 ± 0.03 eV, ΔE = -0.61 ± 0.03 eV
2. C=CCC(O)(Cl)N(C)C; activation energy 1.18 ± 0.03 eV, ΔE = -0.54 ± 0.03 eV  (addition)
3. C=CC.CN(C)C(=O)Cl; activation energy 2.79 ± 0.03 eV, ΔE = -0.52 ± 0.03 eV

**NCC1=C(O)N1**
1. [NH3+]CC1=C([O-])N1; activation energy 0.68 ± 0.02 eV, ΔE = +0.19 ± 0.02 eV  ([1,5] hydrogen shift)

**C=P.N#CCCC(=O)Cl**
1. CPO/C(Cl)=C\CC#N; activation energy 1.15 ± 0.03 eV, ΔE = -0.72 ± 0.03 eV  (addition)
2. CPN=C=CCC(=O)Cl; activation energy 1.24 ± 0.03 eV, ΔE = -0.38 ± 0.03 eV  (addition)
3. N#CC/C=C(/Cl)OCP; activation energy 1.64 ± 0.03 eV, ΔE = +0.25 ± 0.03 eV  (addition)
4. C=PC(=N)CCC(=O)Cl; activation energy 1.68 ± 0.03 eV, ΔE = -0.45 ± 0.03 eV  (addition)
5. C=P/N=C/CCC(=O)Cl; activation energy 2.28 ± 0.03 eV, ΔE = -0.64 ± 0.03 eV  (addition)
6. CPC(CC#N)C(=O)Cl; activation energy 2.75 ± 0.03 eV, ΔE = -1.21 ± 0.03 eV  (addition)

**O=C(Cl)C[SiH3]**
1. C=C=O.[SiH3]Cl; activation energy 1.40 ± 0.02 eV, ΔE = +0.24 ± 0.02 eV  (loss of ketene)
2. C=C(Cl)O[SiH3]; activation energy 1.63 ± 0.02 eV, ΔE = -0.01 ± 0.02 eV  ([1,3] shift of a group)
3. Cl.O=C=C[SiH3]; activation energy 1.70 ± 0.02 eV, ΔE = +0.89 ± 0.02 eV  (loss of hydrogen chloride)
4. O/C(Cl)=C\[SiH3]; activation energy 3.02 ± 0.02 eV, ΔE = +0.77 ± 0.02 eV  ([1,3] hydrogen shift)
5. [C-]#[O+].[SiH3]CCl; activation energy 3.65 ± 0.02 eV, ΔE = +0.66 ± 0.02 eV  (loss of carbon monoxide)

**CP(C)CC(=O)Cl.c1cc[nH]c1**
1. CP(C)C[C@@]1(Cl)O[C@@H]2C=C[C@H]1N2; activation energy 1.45 ± 0.04 eV, ΔE = +1.01 ± 0.04 eV  ([4+2] cycloaddition)
2. CP(C)C[C@@](O)(Cl)[C@H]1C=CN=C1; activation energy 2.17 ± 0.04 eV, ΔE = +0.48 ± 0.04 eV  (addition)
3. CP(C)C.O=C(Cl)n1cccc1; activation energy 3.85 ± 0.04 eV, ΔE = +0.02 ± 0.04 eV

**C=C[C@@H](C)S[C@@H]1NO1**
1. C[C@@H](SC=O)[C@H]1CN1; activation energy 1.05 ± 0.02 eV, ΔE = -1.98 ± 0.02 eV
2. C=CC(C)SNC=O; activation energy 1.46 ± 0.09 eV, ΔE = -2.55 ± 0.02 eV
3. C=CC(C)S/C=[NH+]\[O-]; activation energy 1.73 ± 0.02 eV, ΔE = -0.42 ± 0.02 eV  (ring opening)
4. C/C=C\C.S=C1NO1; activation energy 2.15 ± 0.02 eV, ΔE = +0.62 ± 0.02 eV
5. C/C=C\CONC=S; activation energy 2.49 ± 0.03 eV, ΔE = -0.46 ± 0.02 eV

**C=C(C)C1=C=NCCC1**
1. CC1=C2CCCN=C2C1; activation energy 0.77 ± 0.03 eV, ΔE = -1.15 ± 0.03 eV  (ring closure (ring of 4))
2. CC(C)=C1[C]N=CCC1; activation energy 3.06 ± 0.03 eV, ΔE = +0.54 ± 0.03 eV  ([1,6] hydrogen shift)

**C#N.O=C(Cl)Cc1cccs1**
1. O=C(Cc1cccs1)/N=C\Cl; activation energy 1.51 ± 0.03 eV, ΔE = -0.33 ± 0.03 eV
2. N=CC1C=CS/C1=C\C(=O)Cl; activation energy 1.73 ± 0.03 eV, ΔE = +0.15 ± 0.03 eV  (addition)
3. C=NC1C=CS/C1=C/C(=O)Cl; activation energy 2.01 ± 0.03 eV, ΔE = +0.59 ± 0.03 eV  (addition)